Isomers, calculated energies in kcal/mol (gas phase, no zero-point energy; best shapes found; ±0.6 kcal/mol)

CC1=C(C)C(Br)CO1 < CC1=CCOC1(C)Br < CC(=O)/C(C)=C(\C)Br
0.0, 0.1, 2.5